Isomers, calculated energies in kJ/mol (gas phase, electronic energies; best shapes found)

NNCOC1CS1 < C=C(S)OCNN < NNCO/C=C/S < NNCOCC=S < [NH3+]N[CH-]OC1CS1
0, 17 ± 2, 22 ± 2, 25 ± 2, 269 ± 2

CC/N=C(\C)C(C)=N < C/C=N/C(C)=C(\C)N < C=C(N)/C(C)=N/CC < CCN1CC(N)=C1C
0, 5 ± 2, 11 ± 2, 105 ± 2

CC1=C(C=O)C(Br)C=C1F < CC1=C(F)CC(Br)C1=C=O < C=C=C(F)CC(Br)C#CO
0, 17 ± 3, 298 ± 3

NC(N)C(=O)OCO < NC(N)C1(O)OCO1 < NC(N)=C(O)OCO
0, 94 ± 2, 109 ± 2

COSCC1OC(=S)C(=N)S1 < COSCC(S)OC(=S)C#N < COSC[C@@H]1O[C@](S)(C#N)S1 < COSCC1OC(=C=N)SS1
0, 37 ± 3, 72 ± 3, 112 ± 3

C[C@@H]1CN=N[C@]1(O)S < CC1CN[N+]([S-])=C1O < CC1CN[NH+]([S-])C1=O ≈ C[C@@H]1CNN2S[C@]12O
0, 18 ± 3, 64 ± 2, 64 ± 2

NN[C@@]1(N)CN[C@H](O)C1 < NCC(N)(CC=O)NN < NC[C@@]1(N)C[C@@H](O)N1N < NCC([NH3+])(CC=O)[N-]N
0, 28 ± 3, 46 ± 3, 224 ± 3

C=C=C(C(=O)CC)C(C)=C=S < C#C/C(C(=O)CC)=C(/C)C=S < C=C1C2=C(CC)OC(=S)C12C
0, 2 ± 3, 119 ± 3

C=C1SC(=O)OC=C1C < C=C1COC(=O)SC1=C < CC1=C2CC1OC(=O)S2
0, 28 ± 3, 220 ± 3

C=C1/C(=C\C)OC1O < C=C(C#CC)C(O)O < C=C=C=C(C)C(O)O < CC#C[C@@]1(C)O[C@@H]1O < C=C(C1=CC1)C(O)O
0, 11 ± 1, 52 ± 1, 64 ± 1, 98 ± 1